Computed reactant, transition state and product (electronic energies, gas phase; ±0.5 kcal/mol)

C[C@H]1[C@@H]2[C@H](F)[C@@]21N → CC([C]N)/C=C\F

Reactant (Å):
C 1.310 -1.125 0.698
C 0.823 0.198 0.160
C 0.111 0.202 -1.171
C -0.737 1.379 -0.955
F -0.176 2.648 -0.885
C -0.643 0.441 0.153
N -1.646 -0.169 0.934
H 0.667 -1.945 0.374
H 2.317 -1.333 0.341
H 1.339 -1.120 1.787
H 1.478 1.036 0.375
H 0.063 -0.572 -1.919
H -1.676 1.444 -1.491
H -1.338 -1.056 1.305
H -2.499 -0.313 0.413

Transition state (Å), 33.7 kcal/mol above it:
C 1.281 -1.044 0.764
C 0.718 0.254 0.223
C 0.167 0.222 -1.171
C -0.599 1.333 -1.406
F -0.140 2.572 -1.156
C -0.723 0.639 0.529
N -1.548 -0.361 0.902
H 0.691 -1.908 0.452
H 2.294 -1.201 0.398
H 1.312 -1.026 1.852
H 1.390 1.088 0.398
H -0.211 -0.716 -1.551
H -1.435 1.355 -2.094
H -1.290 -1.335 0.932
H -2.516 -0.152 1.049

Product (Å), at 11.2 kcal/mol:
C 0.941 -0.945 0.422
C 0.033 0.266 0.192
C -0.320 0.391 -1.263
C 0.154 1.317 -2.083
F 1.018 2.261 -1.665
C -1.254 0.370 0.993
N -1.360 -0.568 1.900
H 0.441 -1.876 0.148
H 1.835 -0.861 -0.192
H 1.270 -1.020 1.460
H 0.579 1.175 0.465
H -1.010 -0.324 -1.692
H -0.089 1.419 -3.129
H -0.677 -1.304 2.066
H -2.169 -0.581 2.498

Changing bonds at start, saddle and product (Å; atoms numbered as listed): C3–C6 1.54, 1.96, 2.44; C4–C6 1.46, 2.06, 3.51


CC1(CCl)C=C1[SiH3] → CC1(Cl)C=C([SiH3])C1

Reactant (Å):
C 1.664 0.626 0.411
C 0.466 -0.296 0.413
C 0.749 -1.690 -0.075
Cl 1.781 -2.597 1.087
C -0.648 -0.088 1.367
C -0.939 0.262 0.143
Si -2.066 0.972 -1.119
H 2.085 0.715 -0.593
H 1.381 1.619 0.754
H 2.446 0.242 1.066
H -0.167 -2.264 -0.181
H 1.297 -1.687 -1.015
H -0.960 -0.150 2.394
H -3.322 1.409 -0.487
H -1.402 2.120 -1.762
H -2.351 -0.051 -2.142

Transition state (Å), 45.5 kcal/mol above it:
C 1.721 0.617 0.779
C 0.542 -0.282 0.746
C 0.371 -1.327 -0.201
Cl 2.429 -2.599 0.450
C -0.748 0.012 1.304
C -1.055 -0.113 0.013
Si -2.060 0.700 -1.324
H 2.099 0.782 -0.229
H 1.508 1.563 1.268
H 2.497 0.062 1.310
H -0.178 -2.212 0.059
H 0.886 -1.295 -1.145
H -1.116 0.515 2.181
H -3.283 1.252 -0.718
H -1.214 1.766 -1.885
H -2.383 -0.301 -2.348

Product (Å), at -20.8 kcal/mol:
C 2.036 0.464 0.990
C 0.833 -0.444 0.890
C 0.440 -0.920 -0.540
Cl 1.018 -1.791 2.069
C -0.523 0.208 0.934
C -0.850 -0.123 -0.330
Si -2.295 0.284 -1.415
H 1.935 1.276 0.268
H 2.116 0.887 1.988
H 2.949 -0.090 0.773
H 0.300 -1.996 -0.612
H 1.102 -0.576 -1.335
H -1.018 0.770 1.714
H -3.275 1.067 -0.641
H -1.831 1.074 -2.573
H -2.923 -0.951 -1.920

Bond lengths, start to saddle to product (Å; atoms in order): C2–C6 1.54, 1.76, 2.10; C3–Cl4 1.80, 2.50, 2.81; C2–Cl4 2.74, 3.00, 1.80; C3–C6 2.59, 1.89, 1.53


CNOC(C)CN → C=N.CC(O)CN

Reactant (Å):
C -0.743 1.158 2.322
N 0.240 0.500 1.474
O -0.477 -0.465 0.689
C -0.283 -0.229 -0.708
C -1.207 -1.221 -1.381
C 1.169 -0.433 -1.137
N 2.095 0.668 -0.895
H -1.367 0.448 2.867
H -0.206 1.790 3.028
H -1.380 1.788 1.705
H 0.824 -0.083 2.064
H -0.588 0.799 -0.933
H -2.227 -1.096 -1.026
H -1.190 -1.081 -2.461
H -0.887 -2.239 -1.158
H 1.184 -0.654 -2.206
H 1.533 -1.328 -0.627
H 1.888 1.074 0.008
H 1.946 1.398 -1.579

Transition state (Å), 55.1 kcal/mol above it:
C -0.336 0.872 2.689
N 0.813 0.355 2.152
O -0.456 0.083 0.446
C -0.450 0.007 -0.948
C -1.375 -1.080 -1.468
C 1.016 -0.268 -1.343
N 1.980 0.718 -0.906
H -0.902 0.265 3.394
H -0.276 1.930 2.925
H -0.960 0.781 1.632
H 0.787 -0.661 2.218
H -0.728 0.983 -1.366
H -2.397 -0.899 -1.138
H -1.364 -1.107 -2.558
H -1.058 -2.052 -1.089
H 1.055 -0.357 -2.430
H 1.291 -1.238 -0.926
H 1.894 0.848 0.097
H 1.790 1.612 -1.338

Product (Å), at -24.9 kcal/mol:
C 0.602 1.217 3.510
N 0.426 0.443 2.519
O -1.164 -0.322 0.128
C -0.720 -0.119 -1.204
C -1.475 -1.104 -2.069
C 0.786 -0.313 -1.327
N 1.614 0.651 -0.611
H 0.888 0.874 4.502
H 0.461 2.284 3.374
H -0.634 0.210 0.736
H 0.584 -0.528 2.780
H -0.961 0.906 -1.522
H -2.547 -0.973 -1.941
H -1.229 -0.965 -3.121
H -1.217 -2.122 -1.780
H 1.061 -0.277 -2.383
H 1.028 -1.313 -0.963
H 1.381 0.661 0.375
H 1.444 1.585 -0.961

Changing bonds at start, saddle and product (Å; atoms numbered as listed): C1–H10 1.09, 1.23, 3.20; N2–O3 1.44, 2.14, 2.97; O3–H10 2.63, 1.47, 0.97